Calculated reaction energies (electronic energies, gas phase; products apart; machine-learned potential, ±0.03 eV)

Reactions of CC(=O)[C@](C)(Cl)O[C@@H](F)C=O

| product | reaction energy (eV) | kind |
|---|---|---|
| C[C@@]1(Cl)OC(F)=CO[C@]1(C)O | 0.14 |  |
| C=C(OC(F)C=O)C(C)=O.Cl | 0.82 | loss of hydrogen chloride |
| CC(=O)C(C)=O.O=CC(F)Cl | 0.46 |  |
| CC(=O)C(C)(F)Cl.O=CC=O | 0.55 |  |
| C=C(O)[C@](C)(Cl)O[C@@H](F)C=O | 0.49 | [1,3] hydrogen shift |
| C=C(Cl)C(C)=O.O=CC(O)F | 0.65 |  |
| CC(=O)[C@H](CCl)O[C@@H](F)C=O | 0.17 |  |
| C=C=O.C[C@@H](Cl)O[C@@H](F)C=O | 1.18 | loss of ketene |


Reactions of OC1(Cl)CC[SiH2]CC1

| product | reaction energy (eV) | kind |
|---|---|---|
| Cl.O=C1CC[SiH2]CC1 | 0.48 | loss of hydrogen chloride |
| CCC1(Cl)CC[SiH2]O1 | -0.90 |  |
| CC[SiH2]CCC(=O)Cl | 0.22 |  |